ClC/C=C/c1ccncc1 with 5 partners: lowest computed barriers found (electronic energies, gas phase; relative to the pair in contact; products in contact; ±0.9 kcal/mol)

- methoxide → C=C=Cc1ccncc1.CO.[Cl-] (barrier 3.3 kcal/mol, reaction energy -19.0 kcal/mol)
- acetylium → CC1=[O+][C@H]2C=C(/C=C/CCl)[C@@H]1C=N2 (barrier 9.8 kcal/mol, reaction energy 6.3 kcal/mol)
- acetaldehyde enolate → C=COC(C=C1C=C[N-]C=C1)CCl (barrier 9.9 kcal/mol, reaction energy 4.9 kcal/mol)
- bromide → BrC/C=C/c1ccncc1.[Cl-] (barrier 17.0 kcal/mol, reaction energy 6.5 kcal/mol)
- methaniminium → ClC[C@H]1C=C2C=CN=C[C@H]2C[NH2+]1 (barrier 18.1 kcal/mol, reaction energy -3.1 kcal/mol)